Calculated reactions, lowest barriers found (gas phase, electronic energies; machine-learned potential)

# NC(=O)[C@@H]1[C@H]2C=C[C@H]21
* NC(=O)C1C=CC=C1, activation energy 29.6 ± 2.2 kcal/mol   ΔE = -45.4 ± 0.6 kcal/mol  (ring opening)
* N=C(O)[C@@H]1[C@H]2C=C[C@H]21, activation energy 45.4 ± 0.6 kcal/mol   ΔE = 11.6 ± 0.6 kcal/mol  ([1,3] hydrogen shift)
* NC(=O)/C=C1\C=CC1, activation energy 58.8 ± 2.1 kcal/mol   ΔE = -20.7 ± 0.6 kcal/mol
* N/C(O)=C/C1=CC=C1, activation energy 67.3 ± 2.2 kcal/mol   ΔE = 31.0 ± 0.6 kcal/mol

---

# Fc1ccc([C@@H]2[C@H]3C=C[C@H]32)cc1
* Fc1ccc(C2C=CC=C2)cc1, activation energy 29.5 ± 2.3 kcal/mol   ΔE = -45.0 ± 0.8 kcal/mol  (ring opening)
* Fc1ccc(/C=C2\C=CC2)cc1, activation energy 56.8 ± 2.2 kcal/mol   ΔE = -20.7 ± 0.8 kcal/mol
* Fc1ccc(C2=CCC=C2)cc1, activation energy 70.3 ± 0.9 kcal/mol   ΔE = -49.6 ± 0.8 kcal/mol
* Fc1ccc(CC2=CC=C2)cc1, activation energy 71.1 ± 2.2 kcal/mol   ΔE = 16.8 ± 0.8 kcal/mol